Calculated reaction energies (electronic energies, gas phase; reactants and products apart; closed-shell steps only)

C[C@@]12C=C1[C@@]2(F)CO

| product | reaction energy (kJ/mol) |
|---|---|
| CC1=CC/1=C(/F)CO | -88 ± 2 |

* * *

C=C(CS)OC.O=c1ccnno1

| product | reaction energy (kJ/mol) |
|---|---|
| CO[C@@]1(CS)C[C@H]2C=NN1OC2=O | -80 ± 4 |

* * *

C=C(C=O)C(C=O)CBr

| product | reaction energy (kJ/mol) |
|---|---|
| C/C(C=O)=C/CBr.[C-]#[O+] | -3 ± 3 |
| C/C(C=O)=C\CBr.[C-]#[O+] | -13 ± 3 |
| Br.C=C(C=O)C(=C)C=O | 66 ± 3 |
| BrC[C@@H]1C2=CO[C@H]1OC2 | 239 ± 3 |
| BrC[C@@H]1C2=CO[C@@H]1OC2 | 243 ± 3 |
| O=CC1=C(CBr)COC1 | 8 ± 3 |
| C=C(C=O)/C(=C/O)CBr | 12 ± 3 |
| O=C=C1COCC1CBr | 27 ± 3 |

* * *

CCOCC(C)=C1CC1

| product | reaction energy (kJ/mol) |
|---|---|
| C=C.CC(CO)=C1CC1 | 77 ± 2 |
| CC1(C2CC2)CCOC1 | -100 ± 2 |
| CC1COCCC12CC2 | -124 ± 2 |